Isomers by computed energy, kJ/mol (gas phase, no zero-point energy; best shapes found; machine-learned potential, ±3 kJ/mol)

CNC(=O)C(N)C(C)=O < CN/C(O)=C(\N)C(C)=O < C=C(O)C(N)C(=O)NC < C/N=C1\O[C@@](C)(O)[C@@H]1N
0, 28, 56, 126

CC/C=C(/COC)C(C)=O < C/C=C/C(COC)=C(/C)O < CCC1OC(C)=C1COC < C=C/C(COC)=C(/C)OC
0, 34, 90, 100

C[C@@H]1OCC[C@H]1Cl < C/C(Cl)=C/CCO < C[C@@H](Cl)[C@@H]1CCO1
0, 38, 72

O=C1OC(Cl)CON=C1S < N=C(S)C(=O)C(C=O)OCl < O=C1C(S)=NOCC1OCl < O=C1C(=S)NOCC1OCl < OC1=C(OCl)CON=C1S
0, 60, 183, 197, 204